Isomers, calculated energies in kcal/mol (gas phase, electronic energies; best shapes found; ±0.6 kcal/mol)

isomer,energy
OC1=CBC2(CN2)C1,0.0
NCC1=CC(O)=CB1,1.7
[NH2+]=CC1=CC(O)=C[BH2-]1,9.0
OC1=CC23C[NH+]2[BH-]3C1,9.6
NCC1=BCC(O)=C1,41.0
B=C/C(O)=C\C1CN1,52.9